Computed reactions and their energies (electronic energies, gas phase; products apart; closed-shell steps only; ±0.7 kcal/mol)

C=C(C(=N)N)[C:1](C)([OH:2])[Cl:3]>>C=C(C(=N)N)[C:1](C)=[O:2].[ClH:3]
broken C1–Cl3, O2–H4; formed Cl3–H4
ΔE = 5 kcal/mol

CC(O)(Cl)C(C(N)=[NH:2])=[CH2:1]>>CC(O)(Cl)C1=C(N)[NH:2][CH2:1]1
formed C1–N2
ΔE = 19 kcal/mol

CC(O)(Cl)[C:2](C(=[NH:3])[NH2:4])=[CH2:1]>>C[C@](O)(Cl)[C@@H:2]1C(=[NH:4])[NH:3][CH2:1]1
broken N4–H5; formed C1–N3, C2–H5
ΔE = 6 kcal/mol

* * *

CC(=[CH2:1])[C:2](C)(N)[O:3][CH:4](C)C>>CC([CH3:1])=[C:2](C)N.C[C:4](C)=[O:3]
broken C2–O3, C4–H5; formed C1–H5
ΔE = 1 kcal/mol

C=C(C)[C:1](C)([NH2:2])[O:3]C(C)C>>C=C(C)[C:1](C)=[NH:2].CC(C)[OH:3]
broken C1–O3, N2–H4; formed O3–H4
ΔE = 10 kcal/mol

C=C(C)C(C)(N)[O:1][CH:2](C)[CH3:3]>>C=C(C)C(C)(N)[OH:1].C[CH:2]=[CH2:3]
broken O1–C2, C3–H4; formed O1–H4
ΔE = 17 kcal/mol

CC(C)OC(C)([C:2](C)=[CH2:1])[NH2:3]>>CC(C)OC1(C)[C:2](C)([CH3:1])[NH:3]1
broken N3–H4; formed C1–H4, C2–N3
ΔE = 9 kcal/mol

C=[C:1](C)[C:2](C)(OC(C)C)[NH2:3]>>C=[CH:1]C.CC(C)O[C:2](C)=[NH:3]
broken C1–C2, N3–H4; formed C1–H4
ΔE = 8 kcal/mol

* * *

CN(F)CS[C@:1]1(C)N[C@@H](F)[S:2]1>>CN(F)CS/[C:1](C)=[NH+]\C(F)[S-:2]
broken C1–S2
ΔE = 15 kcal/mol

CN(F)CS[C@@]1(C)S[C@H:2]([F:3])[NH:1]1>>CN(F)CSC1(C)S[CH:2]=[N:1]1.[FH:3]
broken N1–H4, C2–F3; formed F3–H4
ΔE = 10 kcal/mol

C[C@@]1(SC[N:2]([CH3:1])[F:3])N[C@@H](F)S1>>C[C@@]1(SC[N:2]=[CH2:1])N[C@@H](F)S1.[FH:3]
broken C1–H4, N2–F3; formed F3–H4
ΔE = -29 kcal/mol

CN(F)CS[C@]1(C)N[C@@H:1](F)[S:2]1>>CN(F)CSC(C)(/[NH+]=[CH:1]\F)[S-:2]
broken C1–S2
ΔE = 27 kcal/mol

C[C@@]1(S[CH2:3][N:1](C)[F:2])N[C@@H](F)S1>>C[C@@]1(S/[CH:3]=[N:1]/C)N[C@@H](F)S1.[FH:2]
broken N1–F2, C3–H4; formed F2–H4
ΔE = -33 kcal/mol

* * *

COP(C(C)C(C)C)[S:1][CH2:2][OH:3]>>COP(C(C)C(C)C)[SH:1].[CH2:2]=[O:3]
broken S1–C2, O3–H4; formed S1–H4
ΔE = 18 kcal/mol

CC(C)[CH:3](C)[P:2](SCO)[O:1]C>>CC(C)/[C:3](C)=[P:2]/SCO.C[OH:1]
broken O1–P2, C3–H4; formed O1–H4
ΔE = 34 kcal/mol

CO[P:1](C(C)C(C)C)[S:2][CH2:3]O>>CO[PH:1]C(C)C(C)C.O[CH:3]=[S:2]
broken P1–S2, C3–H4; formed P1–H4
ΔE = 29 kcal/mol

* * *

C=C[N:1]=C=[N:2][CH2:3][NH:4]C>>C=C[NH:1]C#[N:2].C[N:4]=[CH2:3]
broken N2–C3, N4–H5; formed N1–H5
ΔE = 12 kcal/mol

CN[CH2:3]N=[C:2]=NC=[CH2:1]>>CN[CH:3]1N=[C:2]1/N=C\[CH3:1]
broken C3–H4; formed C1–H4, C2–C3
ΔE = 18 kcal/mol

* * *

CC1(C)[C@H](Cl)[Si@H:3](N)[NH:2][CH2:1]1>>CC(C)(C(Cl)[SiH2:3]N)[CH:1]=[NH:2]
broken C1–H4, N2–Si3; formed Si3–H4
ΔE = 37 kcal/mol

CC1(C)CN[Si@@H:1]([NH2:2])[C@H:3]1Cl>>CC(C)(CN[SiH:1]=[NH:2])[CH2:3]Cl
broken Si1–C3, N2–H4; formed C3–H4
ΔE = 39 kcal/mol

CC1(C)C[NH:1][Si@@H:2](N)[C@H:3]1Cl>>CC(C)(C/[N:1]=[SiH:2]\N)[CH2:3]Cl
broken N1–H4, Si2–C3; formed C3–H4
ΔE = 37 kcal/mol